Loss of ammonia, calculated (electronic energies, gas phase; products apart, ions in contact; closed-shell steps only; from a machine-learned potential, ±3 kJ/mol)

(barrier, reaction energy; kJ/mol)
- NC[C@]1(Cl)C[C@@H](N)C(=O)O1 → N.NCC1(Cl)C=CC(=O)O1: 281, 61
- CC(C)C(N)(O)CS → CC(C)C(=O)CS.N: 179, 38
- CN[C@](N)(CF)[C@@H](C)CF → C/N=C(\CF)C(C)CF.N: 237, 46
- CC[C@](C)(N)[C@@H](C)Cl → C/C=C(\C)C(C)Cl.N: 312, 62
- C=CC(C)(CCN)OC → C=CC(C)(C=C)OC.N: 290, 64
- COC(=O)COC(N)([O-])OC → N.[CH2-]OC(=O)COC(=O)OC: 183, 128
- NC/C(=N\CCl)OC(N)N → C=C(/N=C/Cl)OC(N)N.N: 276, 80
- CN[C@](N)(CF)[C@@H](C)CF → CN/C(CF)=C(\C)CF.N: 278, 59
- C/C=C(\Br)C(N)(CC)NO → C/C=C(Br)/C(CC)=N\O.N: 238, 21
- CC(C)C(N)(O)CS → CC(C)/C(O)=C/S.N: 265, 62
- CN(N)C1=C(CP)OCO1 → C=NC1=C(CP)OCO1.N: 302, -61
- CC/C(C)=C(/F)C(N)CC → C/C=C(C)/C(F)=C/CC.N: 262, 46